Reactions found by calculation (gas phase, electronic energies; products apart; ±0.6 kcal/mol)

CC(=[O:1])[CH:2](C)[C:3](=O)[NH2:4] → C/C([OH:1])=[CH:2]\C.O=[C:3]=[NH:4] (loss of isocyanic acid): broken C2-C3, N4-H5; formed O1-H5; barrier 42.9 kcal/mol; ΔE = 28.4 kcal/mol

CC(=O)C(C)C([NH2:1])=[O:2] → CC(=O)C(C)C(=[NH:1])[OH:2] ([1,3] hydrogen shift): broken N1-H3; formed O2-H3; barrier 47.2 kcal/mol; ΔE = 13.4 kcal/mol

CC(C([NH2:3])=[O:4])[C:1](C)=[O:2] → C[C@H]1C(=[NH:3])[O:4][C@@:1]1(C)[OH:2] (rearrangement): broken N3-H5; formed C1-O4, O2-H5; barrier 58.3 kcal/mol; ΔE = 25.3 kcal/mol

CC(=O)[CH:1](C)C(N)=[O:2] → CC(=O)/[C:1](C)=C(\N)[OH:2] ([1,3] hydrogen shift): broken C1-H3; formed O2-H3; barrier 58.9 kcal/mol; ΔE = 11.7 kcal/mol

CC(=[O:1])[CH:2](C)C(N)=O → C/C([OH:1])=[C:2](\C)C(N)=O ([1,3] hydrogen shift): broken C2-H3; formed O1-H3; barrier 65.1 kcal/mol; ΔE = 0.0 kcal/mol

C/C(C(CBr)=[CH2:1])=C(\C)[OH:2] → CC(/C(C)=C(/CBr)[CH3:1])=[O:2] ([1,5] hydrogen shift): broken O2-H3; formed C1-H3; barrier 22.3 kcal/mol; ΔE = -10.0 kcal/mol

C/C(C(CBr)=[CH2:1])=[C:2](\C)O → CC1=C(CBr)[CH2:1][C:2]1(C)O (ring closure (ring of 4)): formed C1-C2; barrier 51.5 kcal/mol; ΔE = 4.6 kcal/mol

C/C(C(CBr)=[CH2:1])=C(\C)[OH:2] → CC(/C(C)=C(\CBr)[CH3:1])=[O:2] ([1,5] hydrogen shift): broken O2-H3; formed C1-H3; barrier 53.4 kcal/mol; ΔE = -10.2 kcal/mol

C=[C:1](/C(C)=C(/C)[OH:3])[CH2:2]Br → Br[CH3:2].C=[C:1]=C(C)C(C)=[O:3] (loss of bromomethane): broken C1-C2, O3-H4; formed C2-H4; barrier 70.8 kcal/mol; ΔE = 22.0 kcal/mol